Computed reactions and their energies (gas phase, no zero-point energy; relative to separate molecules; closed-shell steps only; ±0.03 eV)

product, reaction energy (eV)

Reactions of C/C=C1/CC(=O)SC(CC)C1
C/C=C/C/C(=C\C)CC(O)=S	0.91
C/C=C(/CC=O)CC(=S)CC	1.09
C/C=C(\C=C\CC)CC(O)=S	0.78
C/C=C(\C=C/CC)CC(O)=S	0.98


Reactions of C=C=NC(=O)Br.CNNBC=O
C=C/N=C(/Br)OB(C=O)NNC	-2.13